Isomers, calculated energies in kJ/mol (gas phase, electronic energies; best shapes found; ±3 kJ/mol)

CC(=O)N/C=C/C[SiH3]  0
CC(=O)/N=C/CC[SiH3]  37
C=C(O)N/C=C/C[SiH3]  105

OCC1CC=N/C1=N/O  0
O/N=C1\CCOCC=N1  63
O=NC1=NCCOCC1  128
C/C=N\C(=C\CO)N=O  159
C=C/N=C(\CCO)N=O  159